Loss of carbon monoxide: 6 computed examples (gas phase, electronic energies; closed-shell steps only; machine-learned potential, ±0.03 eV)

barrier in eV
NC#CC(N)(O)C=O → NC=C=C(N)O.[C-]#[O+]: 1.84
NC(=C=C(N=O)NO)C=O → NC#C/C(=N\O)NO.[C-]#[O+]: 2.24
CC(C)(C)SC=O → CC(C)(C)S.[C-]#[O+]: 2.66
O=C(Br)C1C=CC1 → Br[C@H]1[C@H]2C[C@@H]12.[C-]#[O+]: 2.85
O=C(Cl)C1CC12COC2 → ClC1CC12COC2.[C-]#[O+]: 3.93
O=C(F)C1(Cl)CNC1 → FC1(Cl)CNC1.[C-]#[O+]: 4.04